Easiest reactions found, calculated (electronic energies, gas phase; products apart; closed-shell steps only)

Start: C[C@@H]1NC=C[C@H](S)N1O

| product | barrier (kcal/mol) | reaction energy (kcal/mol) |
|---|---|---|
| CC1NC=CC([S-])[NH+]1O | 29.5 ± 0.6 | 14.1 ± 0.6 |
| C[C@@H]1NC[C@@H]2S[C@@H]2N1O | 64.0 ± 0.6 | 3.4 ± 0.6 |
| CC1NC=C=CN1O.S | 64.3 ± 0.6 | 62.8 ± 0.6 |
| CCN/C=C\C(S)N=O | 98.5 ± 0.6 | 22.3 ± 0.6 |

Start: CC#CN[C@@]1(N)C[C@H]1S

| product | barrier (kcal/mol) | reaction energy (kcal/mol) |
|---|---|---|
| C[C@@H]1[C]N[C@@]2(N)C[C@H]2S1 | 35.6 ± 0.7 | -0.2 ± 0.6 |
| C/C=C1\N[C@@]2(N)C[C@H]2S1 | 36.9 ± 0.6 | -34.2 ± 0.6 |
| CC=C=N.N=C1CC1S | 52.6 ± 0.6 | 20.0 ± 0.6 |
| CC(=C=N)C/C(N)=C\S | 56.2 ± 0.7 | -26.4 ± 0.6 |
| CC#CNC(C)(N)C=S | 56.8 ± 0.6 | -9.3 ± 0.6 |
| C=C(N)C(S)C(C)=C=N | 59.2 ± 0.7 | -24.6 ± 0.6 |

Start: CC1CC(=S)OC1(F)F

| product | barrier (kcal/mol) | reaction energy (kcal/mol) |
|---|---|---|
| CC1C=C(S)OC1(F)F | 64.9 ± 0.6 | 12.3 ± 0.6 |
| CC1=C(F)OC(=S)C1.F | 69.8 ± 0.6 | 28.0 ± 0.6 |
| C=CC(F)(F)OC(=C)S | 71.0 ± 0.7 | 38.0 ± 0.6 |
| CC(CC(=O)S)=C(F)F | 83.0 ± 2.1 | 18.6 ± 0.6 |
| CC(CC(O)=S)=C(F)F | 84.6 ± 0.7 | 21.6 ± 0.6 |
| C[C@@]1(F)CC(=S)O[C@@H]1F | 100.6 ± 0.7 | 9.7 ± 0.6 |